Isomers by computed energy, kcal/mol (gas phase, no zero-point energy; best shapes found; ±0.6 kcal/mol)

| isomer | energy |
|---|---|
| C/N=C(\CS(C)(=O)=O)S(C)=O | 0 |
| [CH2-]/N=C(\CS(C)(=O)=O)[S+](C)O | 25 |
| [CH2-][S+](O)/C(CS(C)(=O)=O)=N/C | 31 |
| C/N=C(\C=S(C)(=O)O)S(C)=O | 38 |

---

| isomer | energy |
|---|---|
| CO[C@@H](N)[C@@H]1CCN(N)S1 | 0 |
| CO/C(N)=C(/S)CCNN | 6 |
| CO[C@@H](N)[C@@]1([S-])CCN[NH2+]1 | 6 |
| COC(N)C(=S)CCNN | 8 |

---

| isomer | energy |
|---|---|
| CC(CF)C(=O)CO | 0 |
| C/C(CF)=C(/O)CO | 12 |
| C[C@@H](CF)[C@@]1(O)CO1 | 19 |
| C[C@@H]1[C@@H](F)[C@@]1(O)CO | 24 |

---

| isomer | energy |
|---|---|
| C=C/C(N)=N/CF | 0 |
| C=C(N)/C=N/CF | 2 |
| NC1(/N=C/F)CC1 | 15 |
| NC1=CC1NCF | 38 |
| N[C@@]12C[C@@H]1N2CF | 55 |